Lowest calculated barriers found (gas phase, no zero-point energy; products apart; closed-shell steps only)

reaction, reaction energy, barrier (kJ/mol)
C=C[C@@H](CC(=O)O)C[C@@H](C=C)C(=O)O>>C=CCCC(C=C)CC(=O)O.O=C=O,-21 ± 2,336 ± 2
C=C[C@H](C[C@H](C=C)OC)S(C)(=O)=O>>C=CC(CC1CCOS1(=C)=O)OC,149 ± 4,360 ± 9
C=C[C@H](C[C@H](C=C)OC)S(C)(=O)=O>>C=CC1=S(C)(=O)OC(C)C(OC)C1,124 ± 4,412 ± 4
C=C[C@@H](CC(=O)O)C[C@H](C=C)c1cccs1>>C=C[C@@H](C[C@@H]1CC(=O)O[C@@H]1C)c1cccs1,-44 ± 5,242 ± 5
C=C[C@@H](CC(=O)O)C[C@H](C=C)c1cccs1>>C=C[C@@H](C[C@H]1CCOC(=O)C1)c1cccs1,-25 ± 5,301 ± 5
C=C[C@@H](C#CC)C[C@@H](C=C)[C@@H]1CO1>>C=C[C@H](C[C@]1(C=C)C=C1C)[C@@H]1CO1,69 ± 2,308 ± 2
C=CCCC(C=C)C(=O)OC>>COC(=O)C1=CCC(C)CC1,-119 ± 2,182 ± 2
C=CCCC(C=C)C(=O)OC>>C=CCCC(=C=O)C=C.CO,158 ± 2,317 ± 2
C=CCCC(C=C)C(=O)OC>>C=CCCC1=CCOC1OC,68 ± 2,336 ± 2
C=C[C@@H](CCO)C[C@H](C=C)[C@H]1CO1>>C=C[C@@H](CCO)C[C@H](C=C)C(C)=O,-109 ± 2,275 ± 9
C=C[C@@H](CCO)C[C@H](C=C)[C@H]1CO1>>C=C[C@@H](CCO)C[C@H](C=C)[C@H]1[CH-][OH+]1,268 ± 2,300 ± 2